Easiest reactions found, calculated (gas phase, no zero-point energy; products apart; machine-learned potential, ±0.6 kcal/mol)

# C[C@H](N)[C@H](C=S)CO

| product | barrier (kcal/mol) | reaction energy (kcal/mol) |
|---|---|---|
| CC=N.OC/C=C/S | 34.7 | +23.2 |
| C=O.CC(N)/C=C/S | 41.4 | +23.6 |
| C=C(C=S)C(C)N.O | 60.4 | +9.2 |
| CC(N)/C(=C/S)CO | 65.3 | +1.9 |
| C[C@H](N)[C@H]1COSC1 | 76.6 | +4.2 |
| C=CC(C=S)CO.N | 79.1 | +19.7 |